Lowest calculated barriers found (gas phase, electronic energies; reactants and products apart; ±3 kJ/mol)

{
  "reactant": "Br.CC(=O)NCC(=O)Cl",
  "reactions_kj_mol": [
    {
      "product": "CC(=O)Br.NCC(=O)Cl",
      "barrier": 80,
      "reaction_energy": 44
    },
    {
      "product": "CC(=O)NCC(=O)Br.Cl",
      "barrier": 91,
      "reaction_energy": -5
    },
    {
      "product": "CC(=O)NCC(O)(Cl)Br",
      "barrier": 145,
      "reaction_energy": -7,
      "type": "addition"
    }
  ]
}